Calculated reaction energies (gas phase, no zero-point energy; products apart; closed-shell steps only; from a machine-learned potential, ±3 kJ/mol)

COC(=O)C(Br)CCF

| product | reaction energy (kJ/mol) | kind |
|---|---|---|
| Br.COC(=O)/C=C/CF | 76 | loss of hydrogen bromide |
| C=CC(Br)C(=O)OC.F | 60 | loss of hydrogen fluoride |
| CO/C(O)=C(\Br)CCF | 109 | [1,3] hydrogen shift |
| CO.O=C=C(Br)CCF | 195 | loss of methanol |
| COC(CCF)C(=O)Br | 69 |  |
| C=O.O[C]C(Br)CCF | 339 | loss of formaldehyde |

CS(=O)(=O)CC(Br)S(C)(=O)=O

| product | reaction energy (kJ/mol) | kind |
|---|---|---|
| CS(=O)(=O)C(Br)C=S(C)(=O)O | 144 | [1,3] hydrogen shift |
| C=S(=O)(O)CC(Br)S(C)(=O)=O | 198 | [1,3] hydrogen shift |
| C=S(=O)(O)C(Br)CS(C)(=O)=O | 191 | [1,3] hydrogen shift |
| CS(=O)(=O)CC(Br)=S(C)(=O)O | 167 | [1,3] hydrogen shift |
| Br.CS(=O)(=O)/C=C/S(C)(=O)=O | 92 | loss of hydrogen bromide |

COCCC(Br)CO

| product | reaction energy (kJ/mol) | kind |
|---|---|---|
| Br.COCC/C=C/O | 84 | loss of hydrogen bromide |
| C=C(Br)CCOC.O | 61 | loss of water |
| C=O.COCCCBr | 89 | loss of formaldehyde |